Calculated barriers for different R in [R]C1CC=CC(=O)C1 (gas phase, no zero-point energy; closed-shell steps only; lowest routes found; ±0.5 kcal/mol)

R = isopropyl: CC(C)C1CC=CC(=O)C1 → CC(C)C(C)/C=C\C=C=O

| R | barrier (kcal/mol) | reaction energy (kcal/mol) |
|---|---|---|
| tert-butyl | 104 | 25 |
| dimethylphosphino | 105 | 24 |
| 4-methoxyphenyl | 106 | 26 |
| propynyl | 106 | 26 |
| trifluoromethyl | 106 | 25 |
| acetamido | 107 | 24 |
| 2-oxopropyl | 107 | 25 |
| isopropyl | 108 | 26 |
| methoxymethyl | 108 | 26 |